Computed barriers for different R in [R]C1CC(=O)NC1=O ([1,3] shift of a group) (gas phase, electronic energies; closed-shell steps only; lowest routes found; ±0.6 kcal/mol)

R = vinyl: C=CC1CC(=O)NC1=O → C=CC1CC(=N)OC1=O

| R | barrier (kcal/mol) | reaction energy (kcal/mol) |
|---|---|---|
| H | 86.0 | 18.2 |
| fluoromethyl | 86.1 | 20.6 |
| trifluoromethyl | 90.4 | 19.0 |
| vinyl | 90.7 | 18.4 |
| cyanomethyl | 95.9 | 18.6 |